Isomers, calculated energies in kJ/mol (gas phase, no zero-point energy; best shapes found; from a machine-learned potential, ±3 kJ/mol)

isomer,energy
C=C1C=CC(=S)/C1=C(\C)F,0
C=C(F)C1=C(S)C=CC1=C,38
C=C(F)C1=C(C)C=CC1=S,39